Loss of methanol, calculated barrier and reaction energy (gas phase, electronic energies; products apart; closed-shell steps only; ±0.6 kcal/mol)

(barrier, reaction energy; kcal/mol)
CCC(O)(C#CO)OC → CCC(O)=C=C=O.CO: 42.6, -10.1
COC(C)(O)CCSP → CC(=O)CCSP.CO: 44.6, 10.2
C=C(OC)C(O)(Br)OC → C=C(OC)C(=O)Br.CO: 48.0, 10.0
C#C[C@@H]1O[C@H]1[C@](C)(P)OC → C#C[C@@H]1O[C@H]1C(C)=P.CO: 49.0, 14.5
COC(C)(O)/N=N\S → CC(=O)/N=N\S.CO: 49.1, 8.9
CO/C(C)=C(/CN=O)OC → C=C=C(CN=O)OC.CO: 79.2, 29.6